Computed reactions and their energies (gas phase, no zero-point energy; relative to separate molecules; ±0.6 kcal/mol)

Start: C=COC.N#CC1CS1
* COC(C)N=C=C1CS1, reaction energy +11.6 kcal/mol
* COCCN=C=C1CS1, reaction energy +18.6 kcal/mol
* C/N=C(\CC=O)C1CS1, reaction energy -20.3 kcal/mol
* CO/C=C/C(=N)C1CS1, reaction energy -12.9 kcal/mol